Easiest reactions found, calculated (gas phase, no zero-point energy; reactants and products apart; closed-shell steps only; machine-learned potential)

Start: C=NO[SiH2]C(C)(C)PC

| product | barrier (eV) | reaction energy (eV) |
|---|---|---|
| C=NO[SiH3].CP=C(C)C | 2.48 ± 0.03 | 1.27 ± 0.03 |
| CPC(C)(C)[SiH]1ON1C | 2.60 ± 0.03 | 0.22 ± 0.03 |
| C=N[SiH2]OC(C)(C)PC | 2.62 ± 0.09 | -1.61 ± 0.03 |
| C=N[SiH](O)C(C)(C)PC | 2.70 ± 0.03 | -2.44 ± 0.03 |
| C=NO[SiH2]C(=C)C.CP | 2.96 ± 0.03 | 1.14 ± 0.03 |
| CPC(C)(C)[SiH2]OC=N | 3.49 ± 0.03 | -1.72 ± 0.03 |

Start: N=CC1CO1.[SiH4]

| product | barrier (eV) | reaction energy (eV) |
|---|---|---|
| [H][H].[SiH3]/N=C/C1CO1 | 1.92 ± 0.02 | -0.19 ± 0.02 |
| [SiH3]NCC1CO1 | 2.07 ± 0.02 | -1.62 ± 0.02 |
| CC(C=N)O[SiH3] | 2.44 ± 0.02 | -2.86 ± 0.02 |
| N=CCCO[SiH3] | 2.44 ± 0.02 | -2.76 ± 0.02 |

Start: CCCCN(S)CF

| product | barrier (eV) | reaction energy (eV) |
|---|---|---|
| CCCC/N=C\F.S | 2.94 ± 0.09 | 0.14 ± 0.02 |
| C=CCC.FCNS | 3.62 ± 0.02 | 0.83 ± 0.02 |
| C=NS.CCCCF | 3.83 ± 0.03 | 0.87 ± 0.02 |

Start: C=CC=N.C=P(C)(C)C

| product | barrier (eV) | reaction energy (eV) |
|---|---|---|
| CP1(C)(C)CCC1C=N | 0.55 ± 0.03 | -0.56 ± 0.03 |
| C=CC1CP(C)(C)(C)N1 | 0.73 ± 0.03 | -0.89 ± 0.03 |

Start: C=CC(=C)C.CC(=O)OC=N

| product | barrier (eV) | reaction energy (eV) |
|---|---|---|
| CC(=O)OC1CC(C)=CCN1 | 1.40 ± 0.03 | -1.43 ± 0.03 |
| CC1=CCOC(C)(OC=N)C1 | 1.60 ± 0.03 | -0.51 ± 0.03 |
| C=CC(=C)CC(C)(O)OC=N | 1.77 ± 0.03 | -0.15 ± 0.03 |
| C=C(OC=N)OC(C)C(=C)C | 2.03 ± 0.03 | 0.48 ± 0.03 |

Start: CC[C@H]1C(F)=C2C[C@@H]21

| product | barrier (eV) | reaction energy (eV) |
|---|---|---|
| CC/C=C/CC#CF | 1.28 ± 0.02 | -1.00 ± 0.02 |
| C=C1[C@@H]2[C@@H](CC)[C@]12F | 1.86 ± 0.02 | -0.76 ± 0.02 |
| C=C=C(F)[C@H]1C[C@@H]1C | 2.10 ± 0.02 | -1.46 ± 0.02 |
| C=C.FC1=C[C@H]2C[C@@H]12 | 2.32 ± 0.03 | -0.09 ± 0.02 |